Loss of hydrogen fluoride, calculated (gas phase, electronic energies; products apart; closed-shell steps only)

(barrier, reaction energy; kJ/mol)
CN1CNCC1C(=O)F → CN1CNCC1=C=O.F: 266 ± 3, +158 ± 3
FC(F)(CCl)C(=S)Cl → F.F/C(=C/Cl)C(=S)Cl: 312 ± 2, +86 ± 2
NC(F)/C=C(\S)NCS → F.N/C=C/C(=S)NCS: 55 ± 3, -21 ± 3
C=C=C[C@@H](C)NS[C@](C)(F)S → C=C=CC(C)NSC(C)=S.F: 181 ± 3, +4 ± 3
OC/C=C(\Cl)C(O)F → F.O/C=C/C(Cl)=C\O: 309 ± 2, +49 ± 2
CC/C(=N\C(F)=S)OC=O → C/C=C(\N=C=S)OC=O.F: 209 ± 3, +21 ± 3
CO/C(=N\N)C(=O)C(C)F → C=CC(=O)/C(=N/N)OC.F: 262 ± 3, +49 ± 3
C=C1CPSNC1(O)F → C=C1CPSN=C1O.F: 154 ± 3, +4 ± 3
CCC(C)(F)OCN → C=C(CC)OCN.F: 198 ± 2, +81 ± 2
C/C=C1/CCN=C1F → C=CC1=C=NCC1.F: 402 ± 2, +321 ± 9